Calculated reactions (gas phase, electronic energies; relative to separate molecules)

Reactions of C=C(C)POC.C=CCC(C)=S
  C=CCC(C)(S)CC(=C)POC   barrier 22.2 ± 0.8 kcal/mol
  C=CCC(=C)SCC(C)POC   barrier 26.5 ± 0.8 kcal/mol
  CO/P=C(/C)CCCCC(C)=S   barrier 27.3 ± 0.8 kcal/mol

Reactions of O=C(CO)C(=O)C1=CCC1
  C=CC(=C)C(=O)C(=O)CO   barrier 34.7 ± 0.4 kcal/mol
  C=O.O=C=C(O)C1=CCC1   barrier 54.0 ± 0.4 kcal/mol
  O=C(CO)/C(O)=C1/C=CC1   barrier 84.0 ± 0.5 kcal/mol

Reactions of NOC(=S)CC#CCl
  NSC(=O)CC#CCl   barrier 39.2 ± 2.1 kcal/mol
  S=C1C/C(=[C-]\Cl)[NH2+]O1   barrier 40.5 ± 0.6 kcal/mol
  NOc1ccc(Cl)s1   barrier 51.8 ± 0.6 kcal/mol
  NOC1C=C=C(Cl)S1   barrier 59.5 ± 0.6 kcal/mol
  N[O-].[S+]#CCC#CCl   barrier 67.0 ± 2.1 kcal/mol
  C=C=C(Cl)C(=S)ON   barrier 71.3 ± 2.1 kcal/mol
  N=O.S[C]CC#CCl   barrier 90.6 ± 0.6 kcal/mol

Reactions of ClC/C=[O+]/COc1ccccc1
  ClC[C@H]1OC[O+]=C2C=CC=C[C@@H]21   barrier 8.3 ± 0.8 kcal/mol

Reactions of CC(C)N1OC1(O)F
  C/C=N\C.O=C(O)F   barrier 36.1 ± 0.6 kcal/mol
  CC(C)/[N+]([O-])=C(/O)F   barrier 39.0 ± 0.6 kcal/mol
  CC(C)N(O)C(=O)F   barrier 43.1 ± 0.6 kcal/mol
  CC(C)N1OC1=O.F   barrier 43.2 ± 0.6 kcal/mol
  CC(C)=N.O=C(O)F   barrier 44.2 ± 0.6 kcal/mol

Reactions of C[C@H]1PCC[C@@]1(O)Cl
  CC1PCCC1=O.Cl   barrier 30.1 ± 0.6 kcal/mol
  CC1=C(Cl)CCP1.O   barrier 77.0 ± 0.6 kcal/mol
  CCPC(C)C(=O)Cl   barrier 87.8 ± 0.6 kcal/mol